Easiest reactions found, calculated (electronic energies, gas phase; reactants and products apart; closed-shell steps only; ±0.8 kcal/mol)

Reactions of C/N=C(/F)CO.C=CC(=S)C=N
→ C/N=C(/F)COC/C=C(\S)C=N: Ea = 15.6 kcal/mol, energy change -15.4 kcal/mol
→ C=CC(=S)CNC(F)(CO)N=C: Ea = 36.4 kcal/mol, energy change -16.6 kcal/mol
Reactions of NC(=O)N1C(=O)CC(=O)NC1=O
→ N=C=O.O=C1CC(O)=NC(=O)N1: Ea = 27.3 kcal/mol, energy change +21.6 kcal/mol
→ N=C=O.O=C1CC(=O)NC(O)=N1: Ea = 28.8 kcal/mol, energy change +26.3 kcal/mol
→ NC(=O)N1C(=O)CC(=O)N=C1O: Ea = 47.6 kcal/mol, energy change +17.1 kcal/mol
→ NC(=O)N1C(=O)CC(O)=NC1=O: Ea = 48.3 kcal/mol, energy change +13.7 kcal/mol
→ N=C(O)N1C(=O)CC(=O)NC1=O: Ea = 50.1 kcal/mol, energy change +15.1 kcal/mol
→ NC(=O)NC(=O)CC(=O)N=C=O: Ea = 79.2 kcal/mol, energy change +14.2 kcal/mol
→ NC(=O)[n+]1c(O)[nH]c([O-])cc1=O: Ea = 84.0 kcal/mol, energy change +9.9 kcal/mol
Reactions of CNOC1OC(=O)OC1=N
→ C[NH2+]Oc1oc(=O)oc1[NH-]: Ea = 57.5 kcal/mol, energy change +56.8 kcal/mol
→ C=N.N=C1OC(=O)OC1O: Ea = 61.4 kcal/mol, energy change -15.9 kcal/mol
→ CNOC(C#N)OC(=O)O: Ea = 66.6 kcal/mol, energy change +4.0 kcal/mol
→ CNOc1oc(=O)oc1N: Ea = 85.7 kcal/mol, energy change +15.2 kcal/mol
→ CNOC(=O)C(=N)OC=O: Ea = 86.8 kcal/mol, energy change +5.9 kcal/mol
Reactions of C[C@@H]1NC[C@@]2(O)CC[C@@H]12
→ CC1CCCC(=O)CN1: Ea = 71.4 kcal/mol, energy change -16.5 kcal/mol
→ CC[C@@H]1C(=O)CN[C@H]1C: Ea = 74.7 kcal/mol, energy change -16.6 kcal/mol
→ CC1NCC2=C1CC2.O: Ea = 84.3 kcal/mol, energy change +31.5 kcal/mol
→ CN[C@@H](C)[C@@H]1CCC1=O: Ea = 84.9 kcal/mol, energy change +3.8 kcal/mol
Reactions of CP(C)N1C(=O)CC(=O)NC1=O
→ CP(C)N1C(=O)CC(=O)N=C1O: Ea = 45.9 kcal/mol, energy change +17.1 kcal/mol
→ CP(C)N1C(=O)CC(O)=NC1=O: Ea = 47.6 kcal/mol, energy change +14.0 kcal/mol
→ CP(C)n1c(=O)cc(O)[nH]c1=O: Ea = 65.4 kcal/mol, energy change +9.3 kcal/mol
→ CP(C)NC(=O)NC(=O)C=C=O: Ea = 68.2 kcal/mol, energy change +31.4 kcal/mol
→ C=PC.O=C1CC(=O)NC(=O)N1: Ea = 68.7 kcal/mol, energy change +30.4 kcal/mol
→ CP(C)/N=C(\O)NC(=O)C=C=O: Ea = 85.2 kcal/mol, energy change +43.0 kcal/mol
→ CC(=O)N(C(=O)N=C=O)P(C)C: Ea = 111.5 kcal/mol, energy change +19.4 kcal/mol
Reactions of CC1=NC(=S)SC1
→ C=C(C)N=C1SS1: Ea = 46.7 kcal/mol, energy change +31.0 kcal/mol
→ CC(C=S)N=C=S: Ea = 48.6 kcal/mol, energy change +15.9 kcal/mol
→ C/C(=C/S)N=C=S: Ea = 55.3 kcal/mol, energy change +9.0 kcal/mol
→ C=C1CSC(=S)N1: Ea = 70.5 kcal/mol, energy change -0.8 kcal/mol
→ Cc1csc(S)n1: Ea = 79.1 kcal/mol, energy change -5.7 kcal/mol